Calculated reactions, lowest barriers found (gas phase, no zero-point energy; reactants and products apart; closed-shell steps only)

Start: C=CN/C(F)=C/C

| product | barrier (kJ/mol) | reaction energy (kJ/mol) |
|---|---|---|
| C=CN=C=CC.F | 232 ± 2 | +87 ± 2 |
| C=C/N=C(\F)CC | 260 ± 2 | -41 ± 2 |
| C/C=C(F)/N=C/C | 267 ± 2 | -30 ± 2 |
| C=C[C-](F)/[NH+]=C\C | 268 ± 3 | +132 ± 2 |
| C[C@@H]1CC=N[C@@H]1F | 324 ± 2 | -82 ± 2 |

Start: N#CC1COC1=O

| product | barrier (kJ/mol) | reaction energy (kJ/mol) |
|---|---|---|
| C=CC#N.O=C=O | 164 ± 2 | -80 ± 2 |
| C=O.N#CC=C=O | 224 ± 2 | +130 ± 2 |
| N#CCC=O.[C-]#[O+] | 328 ± 9 | +14 ± 2 |
| N#CC(=C=O)CO | 330 ± 2 | +56 ± 2 |
| N#CC1=C(O)OC1 | 361 ± 2 | +97 ± 2 |

Start: CC(C)(F)C(=O)C1=CN1

| product | barrier (kJ/mol) | reaction energy (kJ/mol) |
|---|---|---|
| C=C(C)F.O=C=C1CN1 | 213 ± 3 | +38 ± 3 |
| C=C(C)C(=O)C1=CN1.F | 284 ± 3 | +59 ± 3 |
| CC(C)(F)C(=O)C1=NC1 | 316 ± 9 | -119 ± 3 |

Start: O/N=C/C(O)=N\CS

| product | barrier (kJ/mol) | reaction energy (kJ/mol) |
|---|---|---|
| O=C(/C=N/O)NCS | 155 ± 2 | -71 ± 2 |

Start: CSN(C)N=S

| product | barrier (kJ/mol) | reaction energy (kJ/mol) |
|---|---|---|
| C/N=N\S.C=S | 204 ± 2 | +72 ± 2 |
| CS/N=N/SC | 204 ± 2 | -50 ± 2 |

Start: C=CC(=C)/C(=N/C)NC

| product | barrier (kJ/mol) | reaction energy (kJ/mol) |
|---|---|---|
| C=CC1=C(NC)N(C)C1 | 207 ± 3 | +49 ± 3 |
| C.C=CC(=C)C(=N)N=C | 318 ± 3 | +43 ± 3 |
| C=CC=C.CN=C=NC | 355 ± 3 | +78 ± 3 |

Start: BC1(C(N)C=N)CC1

| product | barrier (kJ/mol) | reaction energy (kJ/mol) |
|---|---|---|
| CCC1=[BH-][NH2+]C1C=N | 185 ± 3 | -31 ± 2 |
| BC1([C@@H]2N[C@H]2N)CC1 | 262 ± 9 | +53 ± 2 |
| BC1(/C(N)=C\N)CC1 | 302 ± 2 | +4 ± 2 |
| BC1(C=N)CC1.[C-]#[NH+].[H][H] | 401 ± 3 | +224 ± 2 |
| BC1CC1.N=CC=N | 431 ± 3 | +91 ± 2 |

Start: C=C(ON)C(C)(N)/C=N/C

| product | barrier (kJ/mol) | reaction energy (kJ/mol) |
|---|---|---|
| C=C(ON)[C@@]1(C)N[C@H]1NC | 251 ± 3 | +62 ± 3 |
| C/N=C/C(C)=N.C=CON | 374 ± 9 | +69 ± 3 |

Start: CC1=CCN(C)C1

| product | barrier (kJ/mol) | reaction energy (kJ/mol) |
|---|---|---|
| C=CC1(C)CN1C | 280 ± 9 | +95 ± 2 |
| C=C(C)C1CN1C | 287 ± 9 | +89 ± 2 |

Start: N=C(Cl)C1CC=CC1

| product | barrier (kJ/mol) | reaction energy (kJ/mol) |
|---|---|---|
| C1=CCC=C1.N=CCl | 331 ± 3 | +97 ± 2 |
| ClC1=N[C@@H]2CC[C@H]1C2 | 340 ± 2 | -24 ± 2 |
| Cl/N=C\C1CC=CC1 | 368 ± 3 | +108 ± 2 |
| ClC1CC=CC1.[C-]#[NH+] | 375 ± 2 | +121 ± 2 |
| C1=CCCC1.N#CCl | 426 ± 3 | +98 ± 2 |

Start: C/N=C(\Cl)C=N.CCC1COP1

| product | barrier (kJ/mol) | reaction energy (kJ/mol) |
|---|---|---|
| CCC1COP1N/C=C(/Cl)NC | 134 ± 4 | -118 ± 4 |

Start: CC[C@@H](O)[C@@]1(C)C[C@@H]1C

| product | barrier (kJ/mol) | reaction energy (kJ/mol) |
|---|---|---|
| CCC[C@@]1(C)O[C@@H]1CC | 292 ± 2 | +10 ± 2 |
| C=C(C)[C@H](C)[C@H](O)CC | 310 ± 9 | -25 ± 2 |
| CC/C(O)=C(/C)C(C)C | 322 ± 9 | -36 ± 2 |
| C=CC(C)(C)C(O)CC | 341 ± 9 | -17 ± 2 |